Calculated reactions, lowest barriers found (electronic energies, gas phase; products apart; from a machine-learned potential, ±0.5 kcal/mol)

Reactions of OC1OCS1

| product | reaction energy (kcal/mol) | barrier (kcal/mol) | kind |
|---|---|---|---|
| C=S.O=CO | -3 | 27 | retro-[2+2] cycloaddition |
| C=O.OC=S | 6 | 36 | retro-[2+2] cycloaddition |
| O=CSCO | -17 | 45 |  |